Calculated reactions (gas phase, electronic energies; relative to separate molecules; closed-shell steps only; machine-learned potential)

BCC(C#CS)NC
1. C=[NH+]C1C[BH2-]/C1=C\S; Ea = 41 ± 1 kcal/mol
2. BCC(C=C=S)NC; Ea = 47 ± 1 kcal/mol
3. BC.CNC=C=C=S; Ea = 58 ± 1 kcal/mol

CN1BC1N.PC1=NC1
1. CN1B[C@H]1N[C@@]1(P)CN1; Ea = 31 ± 1 kcal/mol  (addition)

N[C@@H]1[C@H]2[C@@H](F)[C@H]12
1. [NH3+][C@@H]1[C-]2[C@@H]1[C@@H]2F; Ea = 66 ± 1 kcal/mol  ([1,3] hydrogen shift)
2. N/C=C1\CC1F; Ea = 68 ± 1 kcal/mol

C=c1onc/c1=C\C.NC(F)C(O)O
1. C/C=C1\C=NO[C@]1(C)O[C@H](O)[C@@H](N)F; Ea = 42 ± 1 kcal/mol  (addition)
2. C=C1ON=C[C@H]1[C@H](C)O[C@H](O)[C@H](N)F; Ea = 58 ± 1 kcal/mol  (addition)

N#CCC(=O)C1O[SiH2]1
1. N#CC/C(O)=C/[O+]=[SiH-]; Ea = 42 ± 1 kcal/mol
2. N#C/C=C(/O)C1O[SiH2]1; Ea = 60 ± 1 kcal/mol  ([1,3] hydrogen shift)
3. [C-]#[N+][Si@H]1O[C@H]1C(=C)O; Ea = 65 ± 1 kcal/mol
4. N#CC/C(O)=C1\O[SiH2]1; Ea = 65 ± 1 kcal/mol  ([1,3] hydrogen shift)
5. N=C=CC(=O)C1O[SiH2]1; Ea = 83 ± 1 kcal/mol

NC1=C(N=C(F)F)COC1
1. N=C1COC/C1=N/C(F)F; Ea = 42 ± 1 kcal/mol  ([1,5] hydrogen shift)
2. NC1=COC/C1=N\C(F)F; Ea = 89 ± 1 kcal/mol  ([1,5] hydrogen shift)

C=CC#C/C(F)=C(\F)Cl
1. FC1=C=C=CCC1(F)Cl; Ea = 80 ± 2 kcal/mol  (ring closure (ring of 6))

C=C/C(N)=C1/CN1C
1. C=CC1(N)C(=C)N1C; Ea = 29 ± 1 kcal/mol  ([1,3] shift of a group)
2. C=C1C(N)=CCN1C; Ea = 35 ± 1 kcal/mol  ([1,5] shift of a group)
3. C/C=C(\[NH-])C1=[N+](C)C1; Ea = 64 ± 1 kcal/mol  ([1,4] hydrogen shift)

CC(CF)OP.O=C1OC(Cl)S1
1. C[C@H](CF)OPS[C@H](Cl)OC=O; Ea = 48 ± 1 kcal/mol
2. C[C@H](CF)OPC(=O)O[C@@H](S)Cl; Ea = 52 ± 1 kcal/mol
3. C[C@H](CF)OPO[C@H]1O[C@H](Cl)S1; Ea = 53 ± 1 kcal/mol  (addition)

C=C(C)S/C=C/C(C)(N)Cl
1. C=C(C)S/C=C/C(C)=N.Cl; Ea = 20 ± 1 kcal/mol  (loss of hydrogen chloride)
2. C#CC.CC(N)(Cl)CC=S; Ea = 69 ± 1 kcal/mol

S=C1C=NPC1
1. [S-]C1=C[NH+]=PC1; Ea = 46 ± 1 kcal/mol  ([1,2] hydrogen shift)
2. C=C1SC1N=P; Ea = 50 ± 2 kcal/mol  ([3,3] sigmatropic shift)
3. C1P=N[C@H]2S[C@@H]12; Ea = 53 ± 2 kcal/mol
4. SC1=CN=[PH]=C1; Ea = 58 ± 1 kcal/mol  ([1,6] hydrogen shift)
5. SC12CP13=NC23; Ea = 70 ± 1 kcal/mol
6. SC1=C=NPC1; Ea = 72 ± 2 kcal/mol  ([1,3] hydrogen shift)

COCS/C(F)=C(\C)O
1. C=O.CC(C)(O)C(F)=S; Ea = 78 ± 1 kcal/mol  (loss of formaldehyde)
2. C=C=C(F)SCOC.O; Ea = 92 ± 1 kcal/mol  (loss of water)